Loss of acetylene, calculated (electronic energies, gas phase; products apart; closed-shell steps only; ±0.5 kcal/mol)

reaction energy, barrier in kcal/mol
C=COCCC(C)OC | C#C.COC(C)CCO | +34 | 83
C=CC(C)(F)C(=C)C | C#C.CC(C)=C(C)F | +37 | 72
C=CP(C=O)C=S | C#C.O=C/P=C/S | +39 | 58
C=CC(Cl)C#CC | C#C.CC=C=CCl | +41 | 73